Easiest reactions found, calculated (gas phase, no zero-point energy; products apart; closed-shell steps only)

**CC[C@@H]1C[C@@]1(C)[C@@H](N)S**
→ CC[C@@H]1C[C@@]1(C)[C@@H]([NH3+])[S-]: barrier 30.1 ± 0.6 kcal/mol   energy change +19.9 ± 0.6 kcal/mol
→ CC[C@@H]1C[C@@]1(C)C=N.S: barrier 40.1 ± 0.6 kcal/mol   energy change +14.9 ± 0.6 kcal/mol
→ CC[C@@H]1C[C@@H]1C.NC=S: barrier 70.6 ± 0.6 kcal/mol   energy change +8.9 ± 0.6 kcal/mol
→ CCCC/C(C)=C(/N)S: barrier 75.0 ± 2.1 kcal/mol   energy change -9.5 ± 0.6 kcal/mol
→ CCCC[C@]1(C)N[C@H]1S: barrier 86.5 ± 0.6 kcal/mol   energy change +4.4 ± 0.6 kcal/mol

**B[C@@](C)(CN)[C@@H](C)F**
→ BF.C/C=C(/C)CN: barrier 8.0 ± 0.6 kcal/mol   energy change -21.8 ± 0.6 kcal/mol
→ [BH3-][C@@](C)(C=[NH2+])[C@@H](C)F: barrier 11.4 ± 0.6 kcal/mol   energy change +5.6 ± 0.6 kcal/mol
→ CB[C@H](CN)[C@@H](C)F: barrier 36.0 ± 0.6 kcal/mol   energy change -13.3 ± 0.6 kcal/mol
→ BC(C)(C=C)CN.F: barrier 56.2 ± 0.6 kcal/mol   energy change +13.0 ± 0.6 kcal/mol

**CC1=NCC12COC(C)=C2C**
→ C=C=NCC1=C(C)C(C)OC1: barrier 69.1 ± 0.8 kcal/mol   energy change +12.0 ± 0.8 kcal/mol
→ CO/C(C)=C(/C)C1=CN=C1C: barrier 96.2 ± 0.8 kcal/mol   energy change +51.6 ± 0.8 kcal/mol
→ C/C=C(\C)C1(C=O)CN=C1C: barrier 101.7 ± 2.2 kcal/mol   energy change +7.7 ± 0.8 kcal/mol

**O=CC1(Cl)PC(O)=C1Cl**
→ O=C/C(Cl)=C(/Cl)C(O)=P: barrier 22.5 ± 0.6 kcal/mol   energy change +6.6 ± 0.7 kcal/mol
→ OC1=P[C@@]2(Cl)[C@@H](O)[C@@]12Cl: barrier 39.3 ± 0.6 kcal/mol   energy change +23.0 ± 0.6 kcal/mol
→ Cl.O=CC1=C(Cl)C(O)=P1: barrier 45.0 ± 0.7 kcal/mol   energy change +31.0 ± 0.6 kcal/mol
→ Cl.O=CC1=C(Cl)C(=O)P1: barrier 48.5 ± 0.7 kcal/mol   energy change +7.0 ± 0.6 kcal/mol
→ O=C1P[C@@]2(Cl)[C@@H](O)[C@@]12Cl: barrier 52.0 ± 0.6 kcal/mol   energy change +11.9 ± 0.6 kcal/mol
→ O=C[C@@]1(Cl)P=C(O)[C@H]1Cl: barrier 60.6 ± 0.6 kcal/mol   energy change -3.4 ± 0.6 kcal/mol